Calculated relative energies of isomers, kJ/mol (gas phase, electronic energies; best shapes found)

isomer,energy
CC/N=C1\C(=C\F)[SiH2]C1C,0
C[C@@H]([SiH3])C1=N[C@H](C)/C1=C\F,33 ± 3
C/C=N/[C@@]1(/C=C\F)[SiH2][C@@H]1C,76 ± 3
C/C=N/[C@@]1(/C=C/F)[SiH2][C@@H]1C,80 ± 3
C/C=N/C(=C=CF)C(C)[SiH3],81 ± 3
C=CNC(=C=CF)C(C)[SiH3],94 ± 3

isomer,energy
C/N=C(\Br)CC(CCl)C(C)=O,0
CN[C@@]1(Br)C[C@H](C(C)=O)[C@@H]1Cl,55 ± 3
C/[NH+]=C(\Br)C/C(CCl)=C(/C)[O-],160 ± 3

isomer,energy
CSC(C)(C=O)C(C)C,0
CS[C@@]1(C)COC[C@@H]1C,14 ± 3
C=C(C)C(C)(CO)SC,53 ± 3

isomer,energy
CC1=CC=CCC1C,0
C[C@@H]1C=CC=C[C@H]1C,9 ± 1
CC1=C[C@H]2C[C@H]2[C@H]1C,51 ± 1
C[C@@H]1[C@@H]2C=CC[C@]12C,56 ± 1
C/C=C/C=C\C=C\C,69 ± 1

isomer,energy
C/N=N/CCC(=O)O,0
C=NNCCC(=O)O,2 ± 2
CN/N=C/CC(=O)O,3 ± 2
CN1N=CCC1(O)O,18 ± 2
C/N=[NH+]/C/C=C(\[O-])O,177 ± 2

isomer,energy
CN/N=C/c1ccccc1,0
C/N=N/Cc1ccccc1,18 ± 3
C=NNCc1ccccc1,24 ± 3
CN1N=C[C@@H]2C=CC=C[C@@H]21,86 ± 3
C/N=N/C=C1/C=CC=CC1,122 ± 3
C=NN1CC12C=CC=CC2,209 ± 3

isomer,energy
C=CC1=CCC(N(C)O)=C=C1,0
C=CC(C=C)=CC#CN(C)O,9 ± 3
C=C=C(C=C)C=C=CN(C)O,52 ± 3
C=CC1C=C=C(N(C)O)C1=C,72 ± 3

isomer,energy
CP1CC(=N)C(N)(S(C)(=O)=O)C1,0
CP(C)CC(N)(C#N)S(C)(=O)=O,29 ± 4
C[NH2+]C(C#N)(CP(C)C)S(=O)[O-],85 ± 4
C=S(=O)(O)C(N)(C#N)CP(C)C,218 ± 4

isomer,energy
N#C/C=N\C=O,0
C=NC(=O)C#N,4 ± 2
N=C1C=NC1=O,57 ± 2
N#C[CH-][N+]#CO,134 ± 2
NC1=C=NC1=O,248 ± 2

isomer,energy
C=CC(N)(C#N)CC(C)=O,0
C=CC(N)(C#N)CCC=O,28 ± 3
C=CC(N)(C#N)/C=C/CO,83 ± 3
C=CC(N)(C#N)/C=C\CO,99 ± 3
C=C[C@@](N)(C#N)C[C@@H]1CO1,123 ± 3
C=[C-][C@@]([NH3+])(C#N)C[C@@H]1CO1,395 ± 3